Lowest calculated barriers found (electronic energies, gas phase; reactants and products apart)

# C=CC(=O)CC.CCO
* C=CC(O)(CC)OCC, Ea = 148 ± 2 kJ/mol   ΔE = -37 ± 2 kJ/mol  (addition)
* C/C=C(/O)CC.CC=O, Ea = 186 ± 2 kJ/mol   ΔE = -4 ± 2 kJ/mol
* CCOC(C)C(=O)CC, Ea = 224 ± 2 kJ/mol   ΔE = -67 ± 2 kJ/mol  (addition)
* C=C.CCOC(=O)CC, Ea = 263 ± 2 kJ/mol   ΔE = -45 ± 2 kJ/mol
* CCC(=O)CCC(C)O, Ea = 325 ± 2 kJ/mol   ΔE = -111 ± 2 kJ/mol  (addition)
# Br.C=CC(=O)CSC
* C=CC(O)(Br)CSC, Ea = 80 ± 2 kJ/mol   ΔE = -38 ± 2 kJ/mol  (addition)
* CSC/C(O)=C\CBr, Ea = 123 ± 2 kJ/mol   ΔE = -47 ± 2 kJ/mol  (addition)
* CSCC(=O)C(C)Br, Ea = 165 ± 2 kJ/mol   ΔE = -90 ± 2 kJ/mol  (addition)
* CSCC(=O)CCBr, Ea = 178 ± 2 kJ/mol   ΔE = -85 ± 2 kJ/mol  (addition)
# CC(O)(C#N)Oc1ccccc1
* CC(=O)C#N.Oc1ccccc1, Ea = 188 ± 4 kJ/mol   ΔE = 40 ± 4 kJ/mol
* C#N.CC(=O)Oc1ccccc1, Ea = 204 ± 4 kJ/mol   ΔE = 2 ± 4 kJ/mol  (loss of hydrogen cyanide)
* C=C(O)C#N.O=C1C=CC=CC1, Ea = 234 ± 4 kJ/mol   ΔE = 153 ± 4 kJ/mol
* CC(O)=C=NC1C=CC=CC1=O, Ea = 237 ± 4 kJ/mol   ΔE = 201 ± 4 kJ/mol  ([3,3] sigmatropic shift)
* CC1(C#N)O[C@@H]2C=CC=C[C@H]2O1, Ea = 348 ± 4 kJ/mol   ΔE = 139 ± 4 kJ/mol
* C.N#CC(=O)Oc1ccccc1, Ea = 381 ± 4 kJ/mol   ΔE = 24 ± 4 kJ/mol  (loss of methane)
# CC(=O)/C=C/CCO.P
* CC(=O)CC(P)CCO, Ea = 168 ± 3 kJ/mol   ΔE = -94 ± 3 kJ/mol  (addition)
* CC(=O)C(P)CCCO, Ea = 182 ± 3 kJ/mol   ΔE = -98 ± 3 kJ/mol  (addition)
* CC(O)(P)/C=C/CCO, Ea = 192 ± 3 kJ/mol   ΔE = -21 ± 3 kJ/mol  (addition)
# C=CC(=O)COC(F)(F)F
* FC(F)(F)OCC1=CCO1, Ea = 228 ± 3 kJ/mol   ΔE = 112 ± 3 kJ/mol  (ring closure (ring of 4))
* C=C/C(O)=C\OC(F)(F)F, Ea = 277 ± 3 kJ/mol   ΔE = 38 ± 3 kJ/mol  ([1,3] hydrogen shift)
* C=C/C(O)=C/OC(F)(F)F, Ea = 308 ± 3 kJ/mol   ΔE = 23 ± 3 kJ/mol  ([1,3] hydrogen shift)
* C=C=C(O)COC(F)(F)F, Ea = 312 ± 3 kJ/mol   ΔE = 101 ± 3 kJ/mol  ([1,3] hydrogen shift)
* C=CC(=O)CF.O=C(F)F, Ea = 341 ± 3 kJ/mol   ΔE = 47 ± 3 kJ/mol
# BC.CC(=O)/C=C/P(C)C
* CBC(CC(C)=O)P(C)C, Ea = -8 ± 3 kJ/mol   ΔE = -133 ± 3 kJ/mol  (addition)
* CBC(CP(C)C)C(C)=O, Ea = -6 ± 3 kJ/mol   ΔE = -136 ± 3 kJ/mol  (addition)
# N#CC(O)(Cl)CC(F)F
* Cl.N#CC(=O)CC(F)F, Ea = 176 ± 3 kJ/mol   ΔE = 35 ± 3 kJ/mol  (loss of hydrogen chloride)
* Cl.N#C/C(O)=C\C(F)F, Ea = 216 ± 3 kJ/mol   ΔE = 59 ± 3 kJ/mol  (loss of hydrogen chloride)
* O=C(Cl)CC(F)F.[C-]#[NH+], Ea = 278 ± 3 kJ/mol   ΔE = 81 ± 3 kJ/mol
* F.N#CC(O)(Cl)/C=C/F, Ea = 293 ± 3 kJ/mol   ΔE = 95 ± 3 kJ/mol  (loss of hydrogen fluoride)
* N#CC(O)(CCl)C(F)F, Ea = 363 ± 3 kJ/mol   ΔE = 4 ± 3 kJ/mol
* CC(F)F.N#CC(=O)Cl, Ea = 406 ± 3 kJ/mol   ΔE = 44 ± 3 kJ/mol
# N#CC(O)CC(N)=O
* N#CC(O)CC(=N)O, Ea = 200 ± 2 kJ/mol   ΔE = 60 ± 2 kJ/mol  ([1,3] hydrogen shift)
* N.N#CC1CC(=O)O1, Ea = 233 ± 2 kJ/mol   ΔE = 116 ± 2 kJ/mol  (loss of ammonia)
* N#CC(O)/C=C(/N)O, Ea = 263 ± 2 kJ/mol   ΔE = 96 ± 2 kJ/mol
* C=C(N)OC(=N)C=O, Ea = 302 ± 2 kJ/mol   ΔE = 143 ± 2 kJ/mol
* N=C1NC(=O)CC1O, Ea = 350 ± 2 kJ/mol   ΔE = -21 ± 2 kJ/mol
* N=C1CC(O)C(=N)O1, Ea = 353 ± 2 kJ/mol   ΔE = 52 ± 2 kJ/mol
* CC(O)C#N.N=C=O, Ea = 380 ± 2 kJ/mol   ΔE = 75 ± 2 kJ/mol  (loss of isocyanic acid)
* CC(N)=O.N#CC=O, Ea = 416 ± 3 kJ/mol   ΔE = 100 ± 2 kJ/mol
# C[C@@]1(Br)C(=O)[C@@]12COO2
* CC(Br)(C=O)C(=O)C=O, Ea = 90 ± 9 kJ/mol   ΔE = -467 ± 3 kJ/mol
# C=CC(=O)CNC(C)=O.c1ccncc1
* CC(=O)NCC(=O)C1CC2C=CN1C=C2, Ea = 158 ± 5 kJ/mol   ΔE = 62 ± 5 kJ/mol  ([4+2] cycloaddition)
# O=C(O)CC(=O)/C=C/C(F)F
* C=C(O)/C=C/C(F)F.O=C=O, Ea = 113 ± 3 kJ/mol   ΔE = 1 ± 3 kJ/mol  (loss of carbon dioxide)
* O=C1CC(=O)C(CC(F)F)O1, Ea = 261 ± 3 kJ/mol   ΔE = -37 ± 3 kJ/mol
* CC(=O)/C=C/C(F)F.O=C=O, Ea = 310 ± 3 kJ/mol   ΔE = -36 ± 3 kJ/mol  (loss of carbon dioxide)
* F.O=C(O)CC(=O)C=C=CF, Ea = 333 ± 3 kJ/mol   ΔE = 142 ± 3 kJ/mol  (loss of hydrogen fluoride)
# CC1=CC(O)OC1=S
* CC1(/C=C\O)SC1=O, Ea = 197 ± 2 kJ/mol   ΔE = 81 ± 2 kJ/mol  ([3,3] sigmatropic shift)
* C/C(=C/C=O)C(O)=S, Ea = 223 ± 2 kJ/mol   ΔE = 38 ± 2 kJ/mol
* CC(=C=S)CC(=O)O, Ea = 229 ± 2 kJ/mol   ΔE = 13 ± 2 kJ/mol
* CC1(O)C=COC1=S, Ea = 296 ± 2 kJ/mol   ΔE = 48 ± 2 kJ/mol  ([1,3] shift of a group)
* Cc1cc(O)oc1S, Ea = 302 ± 2 kJ/mol   ΔE = 16 ± 2 kJ/mol  ([1,5] hydrogen shift)
* C[C@@H]1C(=S)O[C@H]2O[C@H]21, Ea = 326 ± 2 kJ/mol   ΔE = 91 ± 2 kJ/mol